Lowest calculated barriers found (gas phase, electronic energies; products apart; closed-shell steps only)

Reactions of CC(=O)[NH2+]CCCBr

| product | barrier (kcal/mol) | reaction energy (kcal/mol) |
|---|---|---|
| C/C(O)=[NH+]/CCCBr | 42.2 ± 0.6 | -15.3 ± 0.6 |

---

Reactions of C=COC(=C)COC

| product | barrier (kcal/mol) | reaction energy (kcal/mol) |
|---|---|---|
| C=COC(=C)C.C=O | 50.6 ± 0.4 | 6.1 ± 0.3 |
| C#C.COCC(C)=O | 63.0 ± 0.4 | 19.0 ± 0.3 |
| C#CCOC.CC=O | 63.2 ± 0.3 | 22.2 ± 0.3 |
| C=C=COC.CC=O | 65.0 ± 0.4 | 18.7 ± 0.3 |

---

Reactions of NC/N=C1\N(N)CN1CCl

| product | barrier (kcal/mol) | reaction energy (kcal/mol) |
|---|---|---|
| C=[N+](N)/C(=N\CN)[N-]CCl | 43.8 ± 0.7 | 23.9 ± 0.7 |
| C=N.N=C1N(N)CN1CCl | 68.7 ± 0.7 | 19.7 ± 0.7 |

---

Reactions of C#C/C(=C/C(C)C)CC

| product | barrier (kcal/mol) | reaction energy (kcal/mol) |
|---|---|---|
| C=C.C=C=C=CC(C)C | 64.0 ± 0.5 | 35.2 ± 0.4 |
| C.C#C/C(=C/C=C)CC | 76.5 ± 2.0 | 17.7 ± 0.4 |
| C#CC1(CC(C)C)CC1 | 79.0 ± 2.0 | 8.1 ± 0.4 |
| C=C1/C(=C/C(C)C)C1C | 110.9 ± 0.5 | 13.3 ± 0.4 |

---

Reactions of NC[C@@H]1[C@H]2C[C@@]12F

| product | barrier (kcal/mol) | reaction energy (kcal/mol) |
|---|---|---|
| C=C(F)/C=C\CN | 35.9 ± 0.5 | -34.0 ± 0.5 |
| NCC(F)C1=CC1 | 70.5 ± 2.1 | -1.0 ± 0.5 |
| N/C=C/C1(F)CC1 | 77.0 ± 0.5 | -30.4 ± 0.5 |
| F.NCC1C2=C1C2 | 88.8 ± 0.5 | 56.9 ± 0.5 |

---

Reactions of N=CC(N)(O)/C(F)=C\N

| product | barrier (kcal/mol) | reaction energy (kcal/mol) |
|---|---|---|
| N=C[C@@]1(F)[C@@H](N)[C@]1(N)O | 27.1 ± 0.6 | 13.4 ± 0.6 |
| N.N=CC(=O)/C(F)=C\N | 33.8 ± 0.6 | 5.7 ± 0.6 |
| N/C=C(/F)[C@@]1(N)O[C@H]1N | 41.0 ± 0.7 | 10.3 ± 0.6 |
| N=CC(=N)/C(F)=C\N.O | 57.7 ± 0.6 | 6.5 ± 0.6 |

---

Reactions of C/C=C\C1=C(C)C(C)ON1

| product | barrier (kcal/mol) | reaction energy (kcal/mol) |
|---|---|---|
| C/C=C\C1=C(C)C(C)[OH+][N-]1 | 55.7 ± 0.7 | 45.0 ± 0.7 |
| C.C/C=C\c1nocc1C | 65.4 ± 0.7 | -11.8 ± 0.7 |

---

Reactions of C[C@@H](N)[C@]1(N=O)CO1

| product | barrier (kcal/mol) | reaction energy (kcal/mol) |
|---|---|---|
| C=O.CC(N)C#[N+][O-] | 29.9 ± 2.1 | 3.0 ± 0.6 |
| CC=N.O/N=C1/CO1 | 39.2 ± 0.6 | 16.5 ± 0.6 |
| CC(N)C1=NOCO1 | 39.8 ± 2.1 | -37.6 ± 0.6 |
| C=CN.O/N=C1/CO1 | 48.2 ± 0.6 | 19.5 ± 0.6 |

---

Reactions of OCN(P)C1CCC1

| product | barrier (kcal/mol) | reaction energy (kcal/mol) |
|---|---|---|
| C=O.PNC1CCC1 | 45.0 ± 0.6 | 18.5 ± 0.6 |

---

Reactions of C=C1CNC(=O)N1N

| product | barrier (kcal/mol) | reaction energy (kcal/mol) |
|---|---|---|
| C=C1CN=C(O)N1N | 59.0 ± 0.6 | 18.3 ± 0.6 |
| C#CCN/C([O-])=N/[NH3+] | 72.3 ± 0.6 | 52.2 ± 0.6 |
| C=C(CN=C=O)NN | 84.7 ± 0.6 | 21.6 ± 0.6 |
| C/C(CN=C=O)=N\N | 95.7 ± 0.6 | 10.0 ± 0.6 |
| C=C1COC(=N)N1N | 100.2 ± 0.6 | 19.3 ± 0.6 |
| C=C(C=N)N(N)C=O | 102.9 ± 0.6 | 25.6 ± 0.6 |

---

Reactions of C/C=C(\C)ON(C)C

| product | barrier (kcal/mol) | reaction energy (kcal/mol) |
|---|---|---|
| C=NC.CCC(C)=O | 26.8 ± 0.6 | -29.1 ± 0.6 |

---

Reactions of C=C(C)C=C=CC(C)(C)C

| product | barrier (kcal/mol) | reaction energy (kcal/mol) |
|---|---|---|
| CC1=CC=C(C(C)(C)C)C1 | 67.6 ± 0.4 | -29.2 ± 0.4 |
| C#CC.C#CCC(C)(C)C | 75.9 ± 0.4 | 41.5 ± 0.4 |